Calculated reaction path (gas phase, no zero-point energy; machine-learned potential, ±0.6 kcal/mol)

[BH3-][OH+]CC/C=C\C#N → BOCC/C=C\C#N.[H][H] (loss of hydrogen)

Reactant (Å):
C 0.292 0.278 1.662
C 1.591 -0.006 1.830
C 2.620 0.651 1.083
N 3.454 1.180 0.478
C -0.257 1.243 0.662
C -1.078 0.518 -0.390
O -0.236 -0.367 -1.154
H -0.423 -0.264 2.270
H 1.915 -0.736 2.558
H 0.545 1.806 0.183
H -0.916 1.954 1.162
H -1.880 -0.072 0.054
H -1.500 1.204 -1.116
H 0.350 -0.846 -0.557
B -1.078 -1.493 -2.029
H -0.204 -2.094 -2.587
H -1.674 -2.117 -1.184
H -1.778 -0.815 -2.730

Transition state (Å), 26.1 kcal/mol above it:
C 0.138 0.402 1.603
C 1.367 -0.096 1.790
C 2.497 0.344 1.029
N 3.422 0.698 0.428
C -0.237 1.409 0.566
C -1.018 0.742 -0.556
O -0.159 -0.168 -1.235
H -0.660 0.009 2.223
H 1.559 -0.850 2.539
H 0.650 1.885 0.152
H -0.865 2.181 1.013
H -1.890 0.214 -0.160
H -1.366 1.479 -1.280
H -0.121 -1.288 -0.656
B -0.834 -1.448 -1.839
H -0.245 -1.846 -2.789
H -0.472 -2.230 -0.813
H -2.024 -1.414 -1.821

Product (Å), at -14.4 kcal/mol:
C 0.015 0.470 1.202
C 1.235 0.007 1.494
C 2.426 0.563 0.925
N 3.397 1.010 0.479
C -0.284 1.580 0.251
C -1.156 1.109 -0.902
O -0.439 0.173 -1.695
H -0.830 -0.015 1.677
H 1.374 -0.811 2.186
H 0.637 2.007 -0.144
H -0.823 2.372 0.777
H -2.077 0.653 -0.533
H -1.410 1.951 -1.544
H 0.501 -3.165 0.659
B -0.782 -1.125 -1.725
H -0.110 -1.847 -2.387
H -0.197 -3.403 0.584
H -1.735 -1.504 -1.107

Changing bonds at start, saddle and product (Å; atoms numbered as listed): O7-H14 0.96, 1.26, 4.19; B15-H17 1.21, 1.34, 3.30; H14-H17 2.47, 1.02, 0.74


C[C@@H]1OC(=C=S)SC[C@@H]1F → C=CC(F)CSC(=O)C=S

Reactant (Å):
C 0.747 -1.393 -0.474
C 1.078 -0.100 0.239
O 0.457 -0.034 1.540
C -0.913 0.031 1.461
C -1.677 -0.923 1.966
S -2.592 -2.003 2.609
S -1.653 1.435 0.721
C -0.752 1.313 -0.850
C 0.723 1.158 -0.553
F 1.414 1.097 -1.759
H 1.106 -2.233 0.118
H -0.327 -1.512 -0.614
H 1.230 -1.414 -1.448
H 2.144 -0.061 0.455
H -1.128 0.483 -1.446
H -0.927 2.244 -1.386
H 1.082 2.033 -0.011

Transition state (Å), 45.9 kcal/mol above it:
C 0.524 -1.399 -0.336
C 1.241 -0.248 0.003
O 0.330 0.375 1.831
C -0.877 0.236 1.566
C -1.465 -1.044 1.550
S -2.458 -2.115 2.142
S -1.692 1.409 0.484
C -0.533 1.328 -0.927
C 0.934 1.091 -0.598
F 1.603 1.178 -1.828
H 0.989 -2.352 -0.119
H -0.515 -1.380 0.481
H -0.056 -1.382 -1.253
H 2.151 -0.326 0.576
H -0.877 0.570 -1.627
H -0.613 2.299 -1.411
H 1.325 1.884 0.035

Product (Å), at -0.9 kcal/mol:
C 1.505 -1.533 -0.916
C 1.247 -0.378 -0.310
O -1.152 0.721 3.244
C -1.142 0.512 2.058
C -1.451 -0.842 1.473
S -1.289 -2.192 2.334
S -0.819 1.899 0.992
C -0.619 1.289 -0.699
C 0.805 0.857 -1.024
F 0.839 0.651 -2.397
H 1.821 -2.395 -0.349
H -1.803 -0.870 0.449
H 1.410 -1.634 -1.987
H 1.365 -0.279 0.763
H -1.322 0.494 -0.931
H -0.869 2.146 -1.323
H 1.487 1.682 -0.807

Changing bonds at start, saddle and product (Å; atoms numbered as listed): C1-H12 1.09, 1.32, 3.64; C2-O3 1.44, 2.13, 4.43; C5-H12 2.97, 1.47, 1.08


OC1=CC(Cl)NC1 → Cl.OC1=CC=NC1 (loss of hydrogen chloride)

Reactant (Å):
O 0.265 -1.230 -2.024
C 0.029 -0.484 -0.922
C -1.167 -0.173 -0.423
C -0.961 0.586 0.832
Cl -1.324 -0.537 2.294
N 0.406 0.986 0.790
C 1.136 0.068 -0.075
H 1.208 -1.269 -2.189
H -2.128 -0.484 -0.792
H -1.636 1.410 1.030
H 0.814 1.117 1.703
H 1.881 0.602 -0.667
H 1.637 -0.744 0.466

Transition state (Å), 13.3 kcal/mol above it:
O 1.473 -0.162 -1.850
C 0.750 -0.208 -0.739
C 1.238 -0.154 0.527
C 0.103 -0.224 1.368
Cl -1.354 2.205 1.428
N -0.997 -0.526 0.703
C -0.736 -0.324 -0.708
H 0.906 -0.130 -2.625
H 2.257 -0.010 0.835
H 0.066 -0.070 2.434
H -1.833 -0.080 1.082
H -1.177 0.650 -0.958
H -1.134 -1.116 -1.341

Product (Å), at -0.3 kcal/mol:
O 1.721 -0.374 -1.916
C 1.009 -0.237 -0.785
C 1.460 -0.399 0.473
C 0.311 -0.140 1.322
Cl -3.580 0.784 1.717
N -0.773 0.160 0.685
C -0.443 0.126 -0.732
H 1.158 -0.214 -2.677
H 2.453 -0.665 0.790
H 0.315 -0.185 2.403
H -2.352 0.510 1.297
H -0.647 1.099 -1.184
H -1.071 -0.615 -1.233

Bond lengths, start to saddle to product (Å; atoms in order): C4-Cl5 1.88, 2.83, 4.02; N6-H11 1.01, 1.02, 1.73; Cl5-H11 2.77, 2.36, 1.33